Isomers, calculated energies in kcal/mol (gas phase, electronic energies; best shapes found; from a machine-learned potential, ±0.7 kcal/mol)

C/N=C1/CN(C)C1(C)SO  0.0
CN1C[C@]2(CN2)[C@@]1(C)SO  9.8
CN(C)C(C)(SO)C1=NC1  16.5
CN(C)C(C)(SO)C1=CN1  50.0

COC(N)/C=C\C=O  0.0
COC1C=CCON1  35.0
CO/C=C/C=C\ON  43.9
COC1C=C[CH-]O[NH2+]1  92.6

CS/C(=C/C(Cl)Cl)C(=N)CP  0.0
CSC(N)(C=C(Cl)Cl)/C=C/P  12.5
CS[C@]1(C=C(Cl)Cl)N[C@@H]1CP  18.8
CSC(=C=C(Cl)Cl)C(N)CP  21.0

CBC[C@H]1SCO[C@@H]1N  0.0
CB[C@@H]1C[C@@H](N)OCS1  1.5
CBCCSCOC=N  10.5